[4+2] cycloaddition, calculated (electronic energies, gas phase; relative to separate molecules; ±0.8 kcal/mol)

(barrier, reaction energy; kcal/mol)
- C=NC(O)=S.CC1=C[SiH2]1 → C[C@@]12[SiH2][C@@H]1CN=C(O)S2: 10.8, -42.4
- C=NC(O)=S.CC1=C[SiH2]1 → C[C@@]12CN=C(O)S[C@@H]1[SiH2]2: 12.3, -42.3
- C=C(F)C(=S)Cl.CC(=N)Cl → CC1(Cl)NCC(F)=C(Cl)S1: 15.4, -21.1
- C#COC.Clc1ccco1 → COC1=C[C@@]2(Cl)C=C[C@@H]1O2: 23.3, -27.1
- C=C/C=N/CP.CC1NC=CO1 → C[C@@H]1N[C@@H]2CC=CN(CP)[C@@H]2O1: 24.2, -42.6
- C=C/N=C/OC.Sc1ccco1 → CO/C=N/[C@@H]1C[C@]2(S)C=C[C@H]1O2: 24.6, -12.1
- C#COC.Clc1ccco1 → COC1=C[C@@H]2C=C[C@@]1(Cl)O2: 24.6, -25.8
- CNOC(O)=S.CSc1cocn1 → CNO[C@@]1(O)S[C@@H]2O[C@H]1N=C2SC: 30.3, -1.5
- C=C/N=C/OC.Sc1ccco1 → C=CN1[C@@H]2C=C[C@@](S)(O2)[C@@H]1OC: 36.5, 8.0
- C=N/C(C)=C\Br.O=c1nc(F)on1Cl → CC1=NC[C@@]2(N=C(F)ON2Cl)O[C@H]1Br: 40.4, -21.5